Computed reactions, easiest found (gas phase, no zero-point energy; products apart; from a machine-learned potential)

CS(=O)Cc1ccccc1
1. C=C1C=CC=CC1OSC; barrier 180 ± 3 kJ/mol; reaction energy 149 ± 3 kJ/mol  ([2,3] sigmatropic shift)
2. C[S+](O)[CH-]c1ccccc1; barrier 207 ± 3 kJ/mol; reaction energy 108 ± 3 kJ/mol  ([1,3] hydrogen shift)
3. [CH2-][S+](O)Cc1ccccc1; barrier 213 ± 3 kJ/mol; reaction energy 122 ± 3 kJ/mol  ([1,3] hydrogen shift)
4. C=C1C=CC=CC1.C=S=O; barrier 240 ± 3 kJ/mol; reaction energy 205 ± 3 kJ/mol
5. CS(=O)C1C2C=CC=CC21; barrier 363 ± 9 kJ/mol; reaction energy 151 ± 3 kJ/mol
6. O=S1CC2=CCC=CC2C1; barrier 375 ± 3 kJ/mol; reaction energy 75 ± 3 kJ/mol
7. CS(=O)/C=C1/C=CC=CC1; barrier 397 ± 3 kJ/mol; reaction energy 138 ± 3 kJ/mol  (hydrogen shift)
8. [CH2-][S+]1CC2C=CC=CC2O1; barrier 399 ± 3 kJ/mol; reaction energy 221 ± 3 kJ/mol